Ring closure (ring of 5), calculated barrier (electronic energies, gas phase; closed-shell steps only; from a machine-learned potential)

(barrier; eV)
C=C/C(C=S)=N\C | C[N-]C1=CC[S+]=C1 | 1.30 ± 0.09
C=CN(C)C=C | C[N+]1=CCC[CH-]1 | 2.91 ± 0.02
C=C([O-])Oc1ccccc1 | O=C1CC2C=C[CH-]C=C2O1 | 1.53 ± 0.02
B[C@]1(OC)C[C@]1(C)C=S | CO[C@]12[BH2-][S+]=C[C@@]1(C)C2 | 0.26 ± 0.03
C=CC(C=S)C(=C=S)CC | C=CC1C=[S+]C([S-])=C1CC | 0.29 ± 0.03
C=C(Br)N[C@H](C)B[C@@H](C)CC | CCC(C)[BH-]1CC(Br)=[NH+]C1C | 0.21 ± 0.03